Computed activation energies (electronic energies, gas phase; relative to separate molecules; closed-shell steps only; machine-learned potential)

CN(C)[C@H]1C=C[C@H:2]([N+:3](=O)[O-:4])C=[CH:1]1>>CN(C)[C@H]1C=C[CH:2]=C[C@@H:1]1[O:4][N:3]=O
broken C2–N3; formed C1–O4
Ea = 36.5 ± 0.9 kcal/mol

CN(C)[C@@H:1]1C=C[C@@H:2]([N+:3](=O)[O-:4])C=C1>>CN(C)[c:1]1cc[cH:2]cc1.O=[N:3][OH:4]
broken C1–H5, C2–N3; formed O4–H5
Ea = 38.7 ± 0.9 kcal/mol

CN(C)[C@@H]1C=C[C@@H:1]([N+:2]([O-])=[O:3])C=C1>>CN(C)[C@@H]1C=C[C@@H:1]([O:3][N:2]=O)C=C1
broken C1–N2; formed C1–O3
Ea = 51.2 ± 0.8 kcal/mol

CN(C)[C@@H]1C=C[C@@H:1]([N+](=O)[O-:2])C=C1>>CN(C)C1C=C[C:1](=[N+]([O-])[OH:2])C=C1
broken C1–H3; formed O2–H3
Ea = 60.6 ± 0.9 kcal/mol

* * *

CC1=C[CH:1](C)C[N:2](C)C1>>CC1=C[C-:1](C)C[NH+:2](C)C1
broken C1–H3; formed N2–H3
Ea = 67.8 ± 0.6 kcal/mol

CC1=[CH:1]C(C)[CH2:2][N:3](C)[CH2:4]1>>CC([CH2:1]C(C)/[CH:2]=[N:3]/C)=[CH2:4]
broken C2–H5, N3–C4; formed C1–H5
Ea = 78.7 ± 0.6 kcal/mol

* * *

C[C:1]1([N:2]=O)N=CO[CH2:3]1>>C[c:1]1nco[cH:3]1.O=[NH:2]
broken C1–N2, C3–H4; formed N2–H4
Ea = 39.7 ± 0.6 kcal/mol

C[C:1]1(N=[O:2])N=[CH:5][O:4][CH2:3]1>>C[c:1]1n[o:2][cH:5]n1.[CH2:3]=[O:4]
broken C1–C3, O4–C5; formed O2–C5
Ea = 44.6 ± 0.6 kcal/mol

O=[N:3][C:2]1([CH3:1])COC=N1>>C1=N[C:2](=[CH2:1])CO1.O=[NH:3]
broken C1–H4, C2–N3; formed N3–H4
Ea = 49.1 ± 0.6 kcal/mol

C[C:1]1([N:2]=O)N=C[O:4][CH2:3]1>>C/[C:1](=N/C=[O:4])[CH2:3][N:2]=O
broken C1–N2, C3–O4; formed N2–C3
Ea = 50.2 ± 2.1 kcal/mol

O=N[C:2]1([CH3:1])N=C[O:4][CH2:3]1>>O=N/[C:2](=N/C=[O:4])[CH2:3][CH3:1]
broken C1–C2, C3–O4; formed C1–C3
Ea = 74.1 ± 0.6 kcal/mol

* * *

CS/C(=C/[CH2:2][OH:3])[NH2:1]>>CSC(C=[CH2:2])=[NH:1].[OH2:3]
broken N1–H4, C2–O3; formed O3–H4
Ea = 35.5 ± 0.5 kcal/mol

* * *

CP(C)C(C)(C)C[CH:2]([CH3:1])[OH:3]>>CP(C)C(C)(C)C[CH:2]=[CH2:1].[OH2:3]
broken C1–H4, C2–O3; formed O3–H4
Ea = 72.3 ± 0.7 kcal/mol

CP(C)C(C)(C)C[CH:2]([CH3:1])[OH:3]>>CP(C)C(C)(C)C[CH:2]=[O:3].[CH4:1]
broken C1–C2, O3–H4; formed C1–H4
Ea = 91.6 ± 0.7 kcal/mol

CC(O)[CH2:1][C:2](C)(P(C)C)[CH3:3]>>CC(O)[CH3:1].CP(C)[C:2](C)=[CH2:3]
broken C1–C2, C3–H4; formed C1–H4
Ea = 112.2 ± 0.7 kcal/mol

CC(O)[CH2:1][C:2](C)(P(C)C)[CH3:3]>>CC(O)/[CH:1]=[C:2](/C)P(C)C.[CH4:3]
broken C1–H4, C2–C3; formed C3–H4
Ea = 114.1 ± 0.7 kcal/mol

* * *

CC[N:1]1N(C)[CH2:2]NCC1(C)C>>CC[NH+:1]1N(C)[CH-:2]NCC1(C)C
broken C2–H3; formed N1–H3
Ea = 71.5 ± 0.8 kcal/mol

CC[N:1]1C(C)(C)CNC[N:2]1[CH3:3]>>CC[N:1]1C(C)(C)CNC[NH:2][CH2:3]1
broken N1–N2, C3–H4; formed N1–C3, N2–H4
Ea = 97.4 ± 2.1 kcal/mol

* * *

O=[CH:1][CH:2]1C(=[S:5])[NH:4][O:3]1>>C([CH:2]=[O:3])(=[NH:4])[SH:5].[O+]#[C-:1]
broken C1–C2, C1–H6, O3–N4; formed S5–H6
Ea = 28.6 ± 2.1 kcal/mol

O=C[CH:1]1C(=[S:3])N[O:2]1>>O=C[CH:1]1/C(=[NH+]\[O-:2])[S:3]1
broken C1–O2; formed C1–S3
Ea = 33.1 ± 0.5 kcal/mol

S=[C:4]1[CH:2](C=[O:1])O[NH:3]1>>S=[C:4]=[N:3]O/[CH:2]=C\[OH:1]
broken C2–C4, N3–H5; formed O1–H5
Ea = 40.3 ± 0.6 kcal/mol

O=CC1O[NH:1]C1=[S:2]>>O=CC1O[N:1]=C1[SH:2]
broken N1–H3; formed S2–H3
Ea = 44.5 ± 0.5 kcal/mol

S=C1NO[CH:2]1C=[O:1]>>S=C1NO/[C:2]1=C/[OH:1]
broken C2–H3; formed O1–H3
Ea = 62.0 ± 0.5 kcal/mol

O=C[CH:1]1O[NH:2][C:3]1=S>>O=C[C:1](O[NH2:2])=[C:3]=S
broken C1–H4, N2–C3; formed N2–H4
Ea = 79.8 ± 0.5 kcal/mol

* * *

NO[C:2](F)=[CH2:1].NS[C:3]#C[CH2:4]F>>NO[CH:2](F)[CH2:1][C:3](=C=[CH:4]F)SN
broken C4–H5; formed C1–C3, C2–H5
Ea = 38.8 ± 0.8 kcal/mol

NO[C:2](F)=[CH2:1].NS[C:3]#C[CH2:4]F>>NO[C:2](F)([CH3:1])[C:3](=C=[CH:4]F)SN
broken C4–H5; formed C1–H5, C2–C3
Ea = 38.8 ± 0.8 kcal/mol